Calculated relative energies of isomers, kcal/mol (gas phase, no zero-point energy; best shapes found; machine-learned potential)

isomer,energy
CCC/N=C(\SC=O)P(C)N,0.0
CCC/N=C1\SCONP1C,40.6 ± 0.8
CCC/N=C/P(C)NOC=S,52.4 ± 0.8
C=[S+]/C(=N\CCC)P(C)N[O-],92.9 ± 2.1
CCCN=C=[S+]CON[P-]C,106.8 ± 2.1

---

isomer,energy
C[C@@H]1C[C@]12CCC(=O)N=C2O,0.0
CC[C@@]1(C(=O)N=C=O)C[C@H]1C,1.7 ± 0.8
C=C(C)/C(CC)=C(\O)N=C=O,11.3 ± 0.8

---

isomer,energy
COC(Br)COC=O,0.0
O[C@@H]1CO[C@H](Br)CO1,2.9 ± 0.6
O=CCOC(Br)CO,11.0 ± 0.6

---

isomer,energy
C=C(C)C1=CC(=C)C1O,0.0
C=C=C/C(=C/O)C(=C)C,7.0 ± 0.4
C=C1C=C2[C@@H]1OC[C@@H]2C,13.4 ± 0.4
C=C(C)C1=C(O)C(C)=C1,27.0 ± 0.4
C=C1[C@@H]2C(=C(C)C)[C@]12O,33.5 ± 0.4

---

isomer,energy
CC(=N)/C(C)=C(/C)CO,0.0
CC(=C/O)/C(C)=C(\C)N,2.0 ± 0.6
C=C(N)/C(C)=C(/C)CO,5.7 ± 0.6
CC1=C(N)CC1(C)CO,7.7 ± 0.6
C[C@@H](CO)[C@]1(C)CC1=N,22.5 ± 0.6

---

isomer,energy
N#C/C(=C/N)S/C=C\O,0.0
N#C/C(=C/N)O/C=C\S,15.0 ± 0.6
N#C[C@@]1(CN)O[C@@H]1C=S,27.4 ± 0.6
NC=C=C=NC(S)C=O,40.3 ± 0.6
N#C/C(=C/[NH-])OCC=[SH+],64.8 ± 2.1

---

isomer,energy
Nc1ccc(Br)[nH]1,0.0
N=C1C=CC(Br)N1,1.5 ± 0.5
NC1=NC(Br)C=C1,1.5 ± 0.5
N=C1CC=C(Br)N1,7.0 ± 0.5
NC1C=CC(Br)=N1,11.8 ± 0.5
[NH3+][c-]1ccc(Br)n1,32.8 ± 0.5
[NH-]C1=CC=C(Br)[NH2+]1,49.4 ± 0.5

---

isomer,energy
C=C(OC)C(=C)C(C)=O,0.0
C=C(OC)/C(C)=C/C=O,1.0 ± 0.4
C=C(OC)C(=C)C1CO1,26.5 ± 0.4
COC1=C(C2CO2)CC1,35.6 ± 0.4

---

isomer,energy
[S-]CC(Cl)C1CC1,0.0
[CH2-][C@@H]1CSC[C@H]1Cl,30.4 ± 0.5
[CH2-][C@@H]1CSC[C@@H]1Cl,33.0 ± 0.5
SC[C-](Cl)C1CC1,43.9 ± 0.5

---

isomer,energy
COc1ccc[nH]1,0.0
COC1=NCC=C1,2.5 ± 0.5
COC1C=CC=N1,17.3 ± 0.5
C1=CC2(CO2)NC1,24.8 ± 0.5